Lowest calculated barriers found (electronic energies, gas phase; products apart; closed-shell steps only; machine-learned potential)

C/N=C\OCPC(C)O
1. C/C=P/CO/C=N\C.O; barrier 56.0 ± 0.6 kcal/mol   ΔE = 10.0 ± 0.6 kcal/mol  (loss of water)

* * *

CN=C=C=C(C)C=O
1. CC#C/C=N\C.[C-]#[O+]; barrier 38.1 ± 0.7 kcal/mol   ΔE = -3.9 ± 0.6 kcal/mol  (loss of carbon monoxide)
2. C=[N+]=C=C/C(C)=C/[O-]; barrier 53.6 ± 0.6 kcal/mol   ΔE = 5.6 ± 0.6 kcal/mol  ([1,4] hydrogen shift)
3. C/C(C#N)=C(\C)C=O; barrier 57.5 ± 2.1 kcal/mol   ΔE = -44.4 ± 0.6 kcal/mol  ([1,3] shift of a group)
4. C=C(C#CNC)C=O; barrier 70.2 ± 0.6 kcal/mol   ΔE = 1.9 ± 0.6 kcal/mol  ([1,5] hydrogen shift)
5. C=NC#CC(C)C=O; barrier 74.5 ± 0.6 kcal/mol   ΔE = 3.6 ± 0.6 kcal/mol  ([1,5] hydrogen shift)